Calculated reaction energies (gas phase, electronic energies; products apart; ±0.6 kcal/mol)

Start: CC1=C(Cl)C2(CC1)CO2

| product | reaction energy (kcal/mol) | kind |
|---|---|---|
| CC1=C(Cl)C(C=O)CC1 | -19 |  |
| CC1=C(Cl)C(CO)=CC1 | -12 |  |
| CC1=CCC(CO)=C1Cl | -13 |  |
| CC1=C(Cl)C(=O)CCC1 | -29 |  |
| C=C1CCC(CO)=C1Cl | -10 |  |
| COC1=C(Cl)C(C)=CC1 | -2 |  |
| C=C1CCC(OC)=C1Cl | -2 |  |

Start: CC=C=NSCO

| product | reaction energy (kcal/mol) | kind |
|---|---|---|
| CCC#N.OC=S | -27 |  |
| C=O.CCC#[N+][S-] | 10 | loss of formaldehyde |
| C/C=C1/NSCO1 | -13 |  |
| C=O.CC=C=NS | 22 | loss of formaldehyde |

Start: CC(C)(C)C(=S)CCO

| product | reaction energy (kcal/mol) | kind |
|---|---|---|
| C=C(S)C(C)(C)C.C=O | 24 | loss of formaldehyde |
| C=CC(=S)C(C)(C)C.O | 12 | loss of water |
| CC(C)(C)/C(S)=C/CO | 4 |  |
| C=C(C)C.OCCC=S | 26 |  |
| CC(C)(C)C1CCOS1 | 4 |  |
| C=O.CC(=S)C(C)(C)C | 20 | loss of formaldehyde |